Calculated reactions, lowest barriers found (gas phase, electronic energies; products in contact; machine-learned potential, ±0.4 kcal/mol)

# CS(=O)C[N+]#N

| product | barrier (kcal/mol) | reaction energy (kcal/mol) | kind |
|---|---|---|---|
| C[S+]1CO1.N#N | 12.3 | -29.6 | loss of nitrogen |
| C[S+](O)C=[N+]=[N-] | 34.2 | -4.2 | [1,3] hydrogen shift |
| C=S=O.C=[N+]=N | 45.9 | 19.3 |  |
| C=[N+]=[N-].C=[S+]O | 60.6 | 18.4 |  |
| [CH2-][S+](O)C[N+]#N | 60.6 | 22.5 | [1,3] hydrogen shift |


# N#[N+]CC=O

| product | barrier (kcal/mol) | reaction energy (kcal/mol) | kind |
|---|---|---|---|
| CC#[O+].N#N | 24.8 | -45.7 | loss of nitrogen |
| C1=[O+]C1.N#N | 30.1 | 9.6 | loss of nitrogen |
| C[N+]#N.[C-]#[O+] | 45.6 | -12.2 | loss of carbon monoxide |
| N#[N+]/C=C/O | 53.2 | -6.8 | [1,3] hydrogen shift |


# CC(C)C[N+]#N

| product | barrier (kcal/mol) | reaction energy (kcal/mol) | kind |
|---|---|---|---|
| C[C+](C)C.N#N | 6.3 | -19.5 | loss of nitrogen |
| C[CH+]CC.N#N | 13.1 | -6.7 | loss of nitrogen |
| CC1CN=[NH+]C1 | 71.9 | 0.2 |  |


# CC#CC[N+]#N

| product | barrier (kcal/mol) | reaction energy (kcal/mol) | kind |
|---|---|---|---|
| C=C=[C+]C.N#N | 0.3 | -10.0 | dissociation |